Retro-[2+2] cycloaddition, calculated barrier and reaction energy (gas phase, no zero-point energy; products apart; closed-shell steps only; from a machine-learned potential)

barrier, reaction energy in kcal/mol
Cl[C@@]12CC[C@@H]1N=N2 → ClC1=CCC1.N#N: 35.4 ± 2.1, -55.6 ± 0.5
N[C@@]1(C=O)C[C@@H](S)O1 → C=C(N)C=O.O=CS: 37.8 ± 0.6, -1.2 ± 0.6
CCNC1=C(C)CO1 → C=O.CC#CNCC: 51.4 ± 0.6, 27.3 ± 0.6
NCOC1CCO1 → C=C.NCOC=O: 54.8 ± 0.5, -7.5 ± 0.5
O=C1S[C@@H](Br)[C@@H]1Br → O=C=CBr.S=CBr: 55.7 ± 0.5, 44.2 ± 0.5
C[C@@H](O)[C@@]1(Cl)CCO1 → C=C(Cl)C(C)O.C=O: 61.7 ± 0.6, 17.9 ± 0.6